Computed reactions, easiest found (electronic energies, gas phase; reactants and products apart; closed-shell steps only)

C=CC(C)(C)C/N=C/O
* C=CC(C)(C)CNC=O, activation energy 153 ± 3 kJ/mol, ΔE -54 ± 3 kJ/mol
* C=NC(O)CC=C(C)C, activation energy 159 ± 3 kJ/mol, ΔE 37 ± 3 kJ/mol
* C=CC(=C)C.C=NCO, activation energy 277 ± 3 kJ/mol, ΔE 147 ± 3 kJ/mol
* C[C@@H]1[C@@H](/N=C/O)C1(C)C, activation energy 336 ± 9 kJ/mol, ΔE 15 ± 3 kJ/mol
* CC1(C)C=NC(O)CC1, activation energy 339 ± 3 kJ/mol, ΔE -60 ± 3 kJ/mol
* CC1=CCC(O)N(C)C1, activation energy 377 ± 3 kJ/mol, ΔE -19 ± 3 kJ/mol
* CC1(C)CCC(O)=NC1, activation energy 432 ± 3 kJ/mol, ΔE -110 ± 3 kJ/mol


CC/C(NC)=C(\O)Cl
* CCC(=C=O)NC.Cl, activation energy 207 ± 2 kJ/mol, ΔE 72 ± 2 kJ/mol
* C.C=C(NC)C(=O)Cl, activation energy 276 ± 2 kJ/mol, ΔE -12 ± 2 kJ/mol


CC/C=C1\CC(C)ON1C
* C=N/C(=C/CC)CC(C)O, activation energy 240 ± 3 kJ/mol, ΔE -103 ± 3 kJ/mol
* C=CON(C)C(=C)CCC, activation energy 320 ± 3 kJ/mol, ΔE 87 ± 3 kJ/mol
* CC/C=C1\C[C-](C)O[NH+]1C, activation energy 325 ± 3 kJ/mol, ΔE 321 ± 3 kJ/mol
* C.C=CC1=CC(C)ON1C, activation energy 326 ± 9 kJ/mol, ΔE 87 ± 3 kJ/mol


CC1=CC1N=N.O=C=C1NS1
* CC1=CC1[N+](=N)/C([O-])=C1\NS1, activation energy 2 ± 3 kJ/mol, ΔE -76 ± 9 kJ/mol


N=NC(=S)OC1=C=NCC1=O
* N=N[C@@]12O[C@@]13C(=O)CN=C3S2, activation energy 66 ± 9 kJ/mol, ΔE -106 ± 9 kJ/mol
* N#N.O=C1CN=C=C1O[C]S, activation energy 101 ± 9 kJ/mol, ΔE -49 ± 9 kJ/mol


C=C/N=C/C(C)=C/C
* C=CN1C=C(C)C1C, activation energy 201 ± 2 kJ/mol, ΔE 85 ± 3 kJ/mol
* C=CN/C=C(/C)C=C, activation energy 290 ± 2 kJ/mol, ΔE 20 ± 2 kJ/mol


C[C@@]1(O)NN[C@H]1N
* CC(=O)C(N)NN, activation energy 165 ± 2 kJ/mol, ΔE -50 ± 2 kJ/mol
* CC(O)(C=N)NN, activation energy 239 ± 2 kJ/mol, ΔE -31 ± 2 kJ/mol


C=CC(=O)C(=C)C#CNO
* C=C1C(=O)[C@@H]2C[C@]12[C]NO, activation energy 162 ± 3 kJ/mol, ΔE 66 ± 3 kJ/mol
* C=CC12CC1=C=C(NO)O2, activation energy 256 ± 3 kJ/mol, ΔE 240 ± 3 kJ/mol
* O=C1C2=C=C(NO)C1CC2, activation energy 290 ± 9 kJ/mol, ΔE 143 ± 3 kJ/mol


N#CC/N=C(\[S-])CC#N
* N#C/C=C(/[S-])NCC#N, activation energy 203 ± 3 kJ/mol, ΔE 14 ± 3 kJ/mol


C=C1N[SiH2]COC1=O
* CC1=C([O-])OC[SiH]=[NH+]1, activation energy 264 ± 2 kJ/mol, ΔE 114 ± 2 kJ/mol
* C1OC2=C(CO2)N[SiH2]1, activation energy 271 ± 2 kJ/mol, ΔE 180 ± 2 kJ/mol
* CC1=N[SiH2]COC1=O, activation energy 279 ± 2 kJ/mol, ΔE -1 ± 2 kJ/mol
* C=C(C=O)N[SiH2]C=O, activation energy 310 ± 2 kJ/mol, ΔE 64 ± 2 kJ/mol
* C=C1N2[SiH2]COC12O, activation energy 322 ± 2 kJ/mol, ΔE 187 ± 2 kJ/mol
* C=C1N[SiH2][C@@H]2O[C@]12O, activation energy 362 ± 2 kJ/mol, ΔE 87 ± 2 kJ/mol


C=C(C)/C=C(\C)C(C)N
* CC1=C[C@@](C)([C@H](C)N)C1, activation energy 195 ± 3 kJ/mol, ΔE 32 ± 3 kJ/mol
* CC(C)=C[C@@]1(C)C[C@H]1N, activation energy 303 ± 3 kJ/mol, ΔE 32 ± 3 kJ/mol
* C=C/C(C)=C/C(=C)C.N, activation energy 307 ± 3 kJ/mol, ΔE 53 ± 3 kJ/mol


CC1(BN)CC1.C[SiH2]SSC
* C.CSS[SiH2]NBC1(C)CC1, activation energy 259 ± 3 kJ/mol, ΔE -50 ± 3 kJ/mol
* C=C(C)CCBN.C[SiH2]SS, activation energy 332 ± 3 kJ/mol, ΔE -12 ± 3 kJ/mol